Loss of carbon monoxide, calculated (electronic energies, gas phase; products apart; closed-shell steps only)

(barrier, reaction energy; kJ/mol)
CC(=O)/C=N\C#N>>C/C=N\C#N.[C-]#[O+]  255 ± 2  -8 ± 2
NNC1(F)COC1=O>>N/N=C(\F)CO.[C-]#[O+]  232 ± 2  5 ± 2
NCC1COC(C=O)=N1>>NCC1CO[C]N1.[C-]#[O+]  279 ± 3  113 ± 3
NC(=O)[SiH2]C1CC1=S>>N[SiH2]C1CC1=S.[C-]#[O+]  180 ± 2  -19 ± 2
C=CC(=C=O)C(C)CN>>CC=C=C(C)CN.[C-]#[O+]  276 ± 3  55 ± 3
N=NC=O>>N=N.[C-]#[O+]  275 ± 1  -1 ± 1